Lowest calculated barriers found (gas phase, no zero-point energy; reactants and products apart; closed-shell steps only)

O=C1CC(CF)C1

| product | barrier (kcal/mol) | reaction energy (kcal/mol) |
|---|---|---|
| C=C=O.C=CCF | 52 ± 1 | 26 ± 1 |
| C=C1CC(=O)C1.F | 66 ± 1 | 14 ± 1 |
| O=C1CCC(F)C1 | 79 ± 1 | -22 ± 1 |
| OC1=CC(CF)C1 | 81 ± 1 | 14 ± 1 |

C=C1C(=C=O)CC[C@H]1[C@H](C)[SiH3]

| product | barrier (kcal/mol) | reaction energy (kcal/mol) |
|---|---|---|
| C[C@@H]1[SiH2]CC2=C(C=O)CC[C@H]21 | 40 ± 1 | -27 ± 1 |

O=C1SNCC=C1OCO

| product | barrier (kcal/mol) | reaction energy (kcal/mol) |
|---|---|---|
| C=O.O=C1CCNSC1=O | 41 ± 1 | 15 ± 1 |
| C=O.O=C1SNCC=C1O | 50 ± 1 | 12 ± 1 |
| [O-]C1=C(OCO)CCN=[S+]1 | 57 ± 1 | 32 ± 2 |
| O=C1OCO/C1=C/CNS | 63 ± 1 | 2 ± 1 |
| N=C/C=C(/OCO)C(O)=S | 75 ± 1 | 9 ± 1 |

CC#CC(O)F.CONC(N)F

| product | barrier (kcal/mol) | reaction energy (kcal/mol) |
|---|---|---|
| C/C=C(/F)C(O)F.CONC=N | 53 ± 1 | -11 ± 1 |

CC[C@](C)(O)[C@@H]1NO[C@H]1N

| product | barrier (kcal/mol) | reaction energy (kcal/mol) |
|---|---|---|
| CC[C@](C)(O)[C@@H](C=N)NO | 45 ± 2 | -3 ± 1 |

O=C1C#C/C(=[NH+]/[S-])O1

| product | barrier (kcal/mol) | reaction energy (kcal/mol) |
|---|---|---|
| O=C=C=C=C([O-])[NH+]=S | 8 ± 2 | -34 ± 2 |

C/C=N/C(=O)C(O)CC

| product | barrier (kcal/mol) | reaction energy (kcal/mol) |
|---|---|---|
| C/C=C\O.CCN=C=O | 52 ± 1 | 15 ± 1 |
| CCC=O.CCN=C=O | 53 ± 1 | 6 ± 1 |
| CC[C@H]1O[C@H](C)NC1=O | 59 ± 1 | -15 ± 1 |
| C=CNC(=O)C(O)CC | 70 ± 1 | -4 ± 1 |
| C/C=C/C(=O)/N=C/C.O | 76 ± 1 | 13 ± 1 |
| C/C=N/C(O)=C(\O)CC | 77 ± 1 | 11 ± 1 |

CC[C@]12CC=C[C@H]1C2

| product | barrier (kcal/mol) | reaction energy (kcal/mol) |
|---|---|---|
| CCC1C=CC=CC1 | 53 ± 1 | -10 ± 1 |
| C=C/C=C\C(=C)CC | 56 ± 2 | 9 ± 1 |
| CCC1=CCC=CC1 | 58 ± 1 | -12 ± 1 |
| C/C=C1\CC=CCC1 | 64 ± 1 | -9 ± 1 |
| CCC1(C)C=CC=C1 | 64 ± 1 | -8 ± 1 |
| CCC1=CC=CCC1 | 65 ± 1 | -12 ± 1 |